Computed reactant, transition state and product (gas phase, no zero-point energy; ±0.6 kcal/mol)

C[C@H]1O[C@@]1(Cl)C#N → CC(Cl)C(=O)C#N

Start (Å)
C -0.523 1.357 0.236
C -0.251 0.246 -0.722
O 1.136 -0.071 -0.982
C 0.361 -1.024 -0.318
Cl 0.002 -2.494 -1.194
C 0.707 -1.278 1.068
N 0.957 -1.461 2.181
H -0.336 2.314 -0.246
H 0.109 1.278 1.117
H -1.567 1.325 0.546
H -0.866 0.186 -1.613

Saddle point (Å), 42.0 kcal/mol above the start
C -0.574 1.319 0.030
C -0.253 0.082 -0.682
O 1.562 -0.952 -1.037
C 0.606 -0.971 -0.208
Cl -0.929 -2.346 -0.436
C 0.868 -1.129 1.224
N 1.100 -1.151 2.356
H -0.220 2.177 -0.543
H -1.667 1.399 0.043
H -0.188 1.336 1.044
H -0.516 -0.048 -1.722

Product (Å), -20.5 kcal/mol from the start
C -0.844 1.017 0.009
C -0.393 -0.274 -0.644
O 1.929 -0.683 -1.085
C 1.034 -0.623 -0.285
Cl -1.416 -1.640 -0.121
C 1.292 -0.859 1.151
N 1.504 -1.000 2.280
H -0.211 1.838 -0.328
H -1.872 1.225 -0.273
H -0.786 0.943 1.093
H -0.447 -0.228 -1.728

Changing bonds at start, saddle and product (Å; atoms numbered as listed): C2–O3 1.45, 2.12, 2.40; C4–Cl5 1.75, 2.07, 2.66; C2–Cl5 2.79, 2.53, 1.78


C[Si@H]1OP(S)[C@@]2(Cl)[C@H](O)N12 → C[Si@@H](O)N1[C@@H](O)[C@]1(Cl)P=S

Start (Å)
C 2.394 0.148 0.993
Si 1.053 -0.573 -0.038
O 0.022 -1.502 0.889
P -1.565 -1.499 0.491
S -1.708 -2.772 -1.184
C -1.448 0.153 -0.381
Cl -2.659 0.495 -1.604
C -0.891 1.310 0.360
O -1.271 2.602 0.112
N -0.077 0.617 -0.631
H 1.991 0.694 1.845
H 3.047 -0.639 1.368
H 2.998 0.834 0.398
H 1.559 -1.359 -1.171
H -0.992 -2.042 -2.055
H -0.655 1.190 1.412
H -1.610 2.648 -0.788

Saddle point (Å), 38.6 kcal/mol above the start
C 2.305 0.096 0.916
Si 1.093 -0.471 -0.345
O 0.139 -1.753 0.258
P -1.651 -1.439 0.437
S -1.914 -2.807 -1.037
C -1.485 0.231 -0.415
Cl -2.724 0.582 -1.609
C -0.916 1.376 0.336
O -1.290 2.672 0.122
N -0.128 0.698 -0.687
H 1.813 0.387 1.843
H 3.016 -0.699 1.143
H 2.863 0.954 0.541
H 1.715 -0.974 -1.571
H -0.295 -2.508 -0.552
H -0.652 1.234 1.379
H -1.705 2.725 -0.747

Product (Å), 21.3 kcal/mol from the start
C 2.361 0.446 0.770
Si 1.225 -0.519 -0.312
O 0.913 -2.002 0.324
P -2.142 -1.529 0.403
S -3.209 -2.569 -0.800
C -1.637 0.030 -0.466
Cl -2.529 0.544 -1.901
C -1.111 1.127 0.429
O -1.359 2.449 0.172
N -0.244 0.382 -0.421
H 1.958 0.530 1.780
H 3.333 -0.042 0.836
H 2.507 1.451 0.376
H 1.739 -0.711 -1.679
H 1.039 -2.769 -0.234
H -1.077 0.955 1.499
H -1.586 2.535 -0.762

Changing bonds at start, saddle and product (Å; atoms numbered as listed): O3–P4 1.64, 1.83, 3.09; S5–H15 1.34, 1.72, 4.29; O3–H15 3.16, 1.19, 0.96